Loss of ammonia: 11 computed examples (gas phase, no zero-point energy; products apart; closed-shell steps only; ±0.02 eV)

barrier, reaction energy in eV
CC#CC(C)CN>>C=C(C)C#CC.N  2.90  0.51
CCP(N)NC>>CC/P=N/C.N  2.15  1.42
NCCCCN>>C=CCCN.N  3.19  0.58
NCC(CCCO)C(N)=O>>N.NCC(=C=O)CCCO  3.68  1.74
C=C(C)C(C)CN>>C=C(C)C(=C)C.N  3.01  0.42
CSC(CN)CCC#N>>C=C(CCC#N)SC.N  2.84  0.53
NC1=CC(N)C(=O)C1>>N.N=C1C=CC(=O)C1  3.16  0.37
CC(CN)c1ccccc1>>C=C(C)c1ccccc1.N  3.20  0.52
NCC(C=O)CCO>>C=C(C=O)CCO.N  2.18  0.41
CCCC(CN)CCO>>C=C(CCC)CCO.N  3.04  0.45
CC(C)C(CN)CC#N>>C=C(CC#N)C(C)C.N  2.93  0.60